Loss of acetic acid: 6 computed examples (gas phase, electronic energies; closed-shell steps only; machine-learned potential)

barrier in kJ/mol
CC(=O)OC(C)c1ccccc1 → C=Cc1ccccc1.CC(=O)O: 206 ± 2
CC(=O)OC(C)C1CC1 → C=CC1CC1.CC(=O)O: 208 ± 2
CC#CC(C)OC(C)=O → C=CC#CC.CC(=O)O: 210 ± 2
CC(=O)OC(CCF)P(C)C → CC(=O)O.CP(C)/C=C/CF: 217 ± 3
COCC(C)OC(C)=O → C/C=C/OC.CC(=O)O: 229 ± 2
CC(=O)OC(CF)CCN → CC(=O)O.NC/C=C/CF: 292 ± 3